Calculated start, saddle point and product (gas phase, electronic energies; from a machine-learned potential, ±3 kJ/mol)

C/C=C/S/C(C)=C(\C)O → C#CC.CC(=S)C(C)O

Start (Å)
C -3.2 -0.4 -0.5
C -1.7 -0.3 -0.5
C -1.0 -0.7 -1.5
S 0.8 -0.7 -1.6
C 1.2 -0.5 0.1
C 1.1 -1.7 1.0
C 1.7 0.7 0.5
C 1.8 2.0 -0.2
O 2.1 0.8 1.8
H -3.6 -0.7 -1.5
H -3.6 -1.0 0.2
H -3.7 0.6 -0.3
H -1.3 -0.0 0.4
H -1.4 -1.0 -2.5
H 1.3 -1.4 2.0
H 1.9 -2.4 0.7
H 0.2 -2.1 0.9
H 1.4 1.9 -1.3
H 2.8 2.3 -0.3
H 1.2 2.8 0.3
H 2.4 1.7 2.0

Saddle point (Å), 265 kJ/mol above the start
C -2.7 0.4 -0.1
C -1.5 -0.2 -0.9
C -1.0 -0.8 -1.8
S 1.3 -1.0 -1.8
C 1.4 -0.8 -0.1
C 1.6 -1.9 0.8
C 0.8 0.4 0.4
C 1.1 1.8 -0.2
O 0.8 0.5 1.8
H -3.6 0.3 -0.7
H -2.8 -0.0 0.9
H -2.5 1.5 0.0
H -0.3 0.2 -0.0
H -1.1 -1.4 -2.7
H 2.2 -1.6 1.6
H 2.0 -2.7 0.3
H 0.6 -2.2 1.2
H 1.1 1.7 -1.3
H 2.0 2.2 0.1
H 0.3 2.5 0.1
H 0.5 1.3 2.1

Product (Å), 147 kJ/mol from the start
C -4.4 0.4 -0.5
C -3.1 0.1 -1.1
C -2.1 -0.1 -1.6
S 1.5 -1.4 -1.7
C 1.7 -1.0 -0.2
C 2.6 -1.8 0.8
C 1.1 0.3 0.4
C 1.9 1.5 -0.1
O 1.1 0.2 1.8
H -5.2 0.0 -1.1
H -4.5 -0.2 0.5
H -4.6 1.4 -0.3
H 0.1 0.3 0.0
H -1.1 -0.3 -2.0
H 3.3 -1.1 1.2
H 3.1 -2.6 0.2
H 2.0 -2.1 1.6
H 1.9 1.6 -1.1
H 2.9 1.5 0.3
H 1.4 2.4 0.4
H 0.7 1.0 2.2

Bond lengths, start to saddle to product (Å; atoms in order): C2–H13 1.08, 1.50, 3.40; C3–S4 1.76, 2.33, 3.79; C7–H13 3.02, 1.27, 1.09